Calculated reactions, lowest barriers found (gas phase, electronic energies; reactants and products apart; from a machine-learned potential, ±0.5 kcal/mol)

reactant: C=C(C)C(=C)C.[SiH4]
product: CC(C)=C(C)C[SiH3]
barrier: 33.6 kcal/mol
reaction energy: -27.4 kcal/mol

reactant: C=C(C)C(=C)C.[SiH4]
product: C=C(C)C(C)C[SiH3]
barrier: 60.1 kcal/mol
reaction energy: -24.3 kcal/mol

reactant: C=C(C)C(=C)C.[SiH4]
product: C=C(C)/C(C)=C\[SiH3].[H][H]
barrier: 77.0 kcal/mol
reaction energy: 7.1 kcal/mol

reactant: C=C(C)C(=C)C.[SiH4]
product: C=C(C)C(=C)C[SiH3].[H][H]
barrier: 80.9 kcal/mol
reaction energy: 6.5 kcal/mol